Calculated reactions (gas phase, electronic energies; products apart; closed-shell steps only; from a machine-learned potential, ±0.7 kcal/mol)

CC[C:1](=C=[CH:2]N)[C:3](C)(C)[O:4][CH3:5] → CC[C:1]#C[CH:2](N)[CH3:5].C[C:3](C)=[O:4] (loss of acetone): broken C1–C3, O4–C5; formed C2–C5; activation energy 86.9 kcal/mol   ΔE = -0.3 kcal/mol

C(=[O:1])[C:2]1([CH2:3][OH:4])CNCCO1 → C(/[OH:1])=[C:2]1/CNCCO1.[CH2:3]=[O:4] (loss of formaldehyde): broken C2–C3, O4–H5; formed O1–H5; activation energy 43.8 kcal/mol   ΔE = +31.6 kcal/mol

O=C[C:1]1([CH2:2]O)CNCC[O:3]1 → O=C/[C:1](CNCC[OH:3])=[CH:2]\O (rearrangement): broken C1–O3, C2–H4; formed O3–H4; activation energy 76.5 kcal/mol   ΔE = +1.9 kcal/mol

O=CC1(CO)CN[CH2:1][CH2:2][O:3]1 → O=CC(CO)(CN[CH:1]=[CH2:2])[OH:3] (rearrangement): broken C1–H4, C2–O3; formed O3–H4; activation energy 88.0 kcal/mol   ΔE = +3.2 kcal/mol

CC1=C2CCC([BH:1]1)[O:2]2 → CC1=C2CCC3[BH-:1]1[O+:2]23 (ring closure (ring of 3)): formed B1–O2; activation energy 2.9 kcal/mol   ΔE = -4.0 kcal/mol

C[C:1]1=[C:2]2CCC([BH:3]1)[O:4]2 → C[CH:1]1[C:2]23CCC4[B-:3]12[O+:4]43 (rearrangement): broken B3–H5; formed C1–H5, C2–B3, B3–O4; activation energy 50.6 kcal/mol   ΔE = +21.7 kcal/mol